Calculated reactions, lowest barriers found (gas phase, no zero-point energy; reactants and products apart; closed-shell steps only; machine-learned potential)

Reactions of CC(N)C(=N)N.N=CN=C=C=O
1. CC(NC(O)=C=NC=N)C(=N)N; barrier 72 ± 4 kJ/mol, ΔE = -102 ± 4 kJ/mol  (addition)
2. C[C@@H](N)C(=N)N[C@@H](N)N=C=C=O; barrier 112 ± 4 kJ/mol, ΔE = -72 ± 4 kJ/mol  (addition)


Reactions of N#COC(N)F.NC1=C(Cl)OC1
1. N=C1CO[C@@]1(Cl)C(=N)O[C@@H](N)F; barrier 79 ± 4 kJ/mol, ΔE = -153 ± 4 kJ/mol  (addition)
2. N=C(NC1=C(Cl)OC1)OC(N)F; barrier 178 ± 4 kJ/mol, ΔE = -126 ± 4 kJ/mol  (addition)


Reactions of C[C@@H](Br)C(=O)[C@]1(O)CS1
1. CC(Br)C(=O)C(=O)CS; barrier 167 ± 3 kJ/mol, ΔE = -12 ± 3 kJ/mol
2. C[C@@H]1SC[C@@](O)(Br)C1=O; barrier 168 ± 3 kJ/mol, ΔE = -59 ± 3 kJ/mol
3. CC(Br)C(=O)/C(O)=C\S; barrier 186 ± 3 kJ/mol, ΔE = 11 ± 3 kJ/mol
4. C=C(O)SC(=O)C(C)Br; barrier 234 ± 3 kJ/mol, ΔE = -3 ± 3 kJ/mol
5. Br.C=CC(=O)C1(O)CS1; barrier 235 ± 3 kJ/mol, ΔE = 86 ± 3 kJ/mol  (loss of hydrogen bromide)
6. C/C(Br)=C(\O)C1(O)CS1; barrier 316 ± 3 kJ/mol, ΔE = 64 ± 3 kJ/mol  ([1,3] hydrogen shift)


Reactions of CC1=CC=CC1.O=[N+]=C=C[O-]
1. C[C@@]12CC=C[C@@H]1ON=C2C=O; barrier 27 ± 3 kJ/mol, ΔE = -210 ± 3 kJ/mol  ([3+2] cycloaddition)
2. C[C@@H]1C=C[C@@H](C([O-])=C=[N+]=O)C1; barrier 137 ± 3 kJ/mol, ΔE = -110 ± 3 kJ/mol  (addition)
3. C[C@@]12C=C[C@@H](C1)[N+](=C=C[O-])O2; barrier 159 ± 3 kJ/mol, ΔE = 28 ± 3 kJ/mol  ([4+2] cycloaddition)


Reactions of C#CNB(C=C=C)CNSC
1. C#CNB1C(C=C)CN1SC; barrier 244 ± 3 kJ/mol, ΔE = -114 ± 3 kJ/mol


Reactions of C/C=N/C(=O)F.COC(O)N=N
1. C[C@@H](CO[C@@H](O)N=N)/N=C(\O)F; barrier 225 ± 4 kJ/mol, ΔE = -51 ± 4 kJ/mol  (addition)


Reactions of C=C=C(OC)OC=S
1. C=C(C=S)C(=O)OC; barrier 103 ± 3 kJ/mol, ΔE = -210 ± 2 kJ/mol  ([1,3] shift of a group)
2. COC#CCSC=O; barrier 125 ± 3 kJ/mol, ΔE = -30 ± 2 kJ/mol  ([3,3] sigmatropic shift)
3. C#C[C@@]1(OC)O[C@H]1S; barrier 171 ± 2 kJ/mol, ΔE = 38 ± 2 kJ/mol
4. CC#COC.O=C=S; barrier 171 ± 2 kJ/mol, ΔE = -88 ± 2 kJ/mol
5. C=O.CC#COC=S; barrier 230 ± 2 kJ/mol, ΔE = 73 ± 2 kJ/mol  (loss of formaldehyde)


Reactions of [NH-]/[NH+]=C/C(O)=C=O
1. N=N/C=C(/O)C=O; barrier 97 ± 2 kJ/mol, ΔE = -132 ± 2 kJ/mol  ([1,4] hydrogen shift)
2. N=N/C=C(/O)[C]O; barrier 131 ± 9 kJ/mol, ΔE = 64 ± 2 kJ/mol  ([1,5] hydrogen shift)
3. N=N.O=C1C=C1O; barrier 163 ± 2 kJ/mol, ΔE = 66 ± 2 kJ/mol


Reactions of C=C=C(O[SiH2]C)C(C)Br
1. C=C[C-](/[O+]=[SiH]\C)C(C)Br; barrier 165 ± 3 kJ/mol, ΔE = 115 ± 9 kJ/mol  ([1,4] hydrogen shift)
2. Br.C#C/C(=C\C)O[SiH2]C; barrier 189 ± 3 kJ/mol, ΔE = 82 ± 3 kJ/mol  (loss of hydrogen bromide)
3. Br.C=C=C(C=C)O[SiH2]C; barrier 191 ± 3 kJ/mol, ΔE = 83 ± 3 kJ/mol  (loss of hydrogen bromide)
4. CC#CC(C)Br.C[SiH]=O; barrier 210 ± 3 kJ/mol, ΔE = 99 ± 3 kJ/mol
5. C=CBr.CC#CO[SiH2]C; barrier 266 ± 3 kJ/mol, ΔE = 147 ± 3 kJ/mol


Reactions of C#CC(C#N)(CF)[SiH2]C
1. C#CC(=C)C#N.C[SiH2]F; barrier 139 ± 3 kJ/mol, ΔE = -101 ± 3 kJ/mol
2. C=C1[Si@@H](C)[C@]1(C#N)CF; barrier 235 ± 3 kJ/mol, ΔE = -16 ± 3 kJ/mol
3. C=C1[Si@@H](C)[C@@]1(C#N)CF; barrier 241 ± 3 kJ/mol, ΔE = -11 ± 3 kJ/mol
4. C=C=C(C#N)CF.C=[SiH2]; barrier 251 ± 3 kJ/mol, ΔE = 210 ± 3 kJ/mol
5. C[SiH2]C(=C=CCF)C#N; barrier 286 ± 3 kJ/mol, ΔE = -33 ± 3 kJ/mol  ([1,3] shift of a group)
6. C#CC(=C=N)CF.C=[SiH2]; barrier 299 ± 3 kJ/mol, ΔE = 310 ± 3 kJ/mol


Reactions of CC1=C(Br)CS1
1. C=C(Br)C(C)=S; barrier 119 ± 2 kJ/mol, ΔE = 2 ± 2 kJ/mol  (ring opening)
2. CC1=[S+][CH-]C1Br; barrier 271 ± 2 kJ/mol, ΔE = 186 ± 2 kJ/mol  ([1,2] hydrogen shift)
3. C=C=C(Br)CS; barrier 346 ± 2 kJ/mol, ΔE = 76 ± 2 kJ/mol
4. C=C1SC=C1Br.[H][H]; barrier 367 ± 2 kJ/mol, ΔE = 169 ± 2 kJ/mol  (loss of hydrogen)


Reactions of C=CCCOS(=O)(=O)OC
1. C=CC=C.COS(=O)(=O)O; barrier 176 ± 3 kJ/mol, ΔE = 48 ± 3 kJ/mol  (loss of butadiene)
2. COS(=O)(=O)OCC1CC1; barrier 268 ± 3 kJ/mol, ΔE = 17 ± 3 kJ/mol
3. COCC1CCOS1(=O)=O; barrier 305 ± 3 kJ/mol, ΔE = -25 ± 3 kJ/mol